Easiest reactions found, calculated (gas phase, electronic energies; reactants and products apart; ±0.6 kcal/mol)

C=COC.CC(=O)OC(=O)CCO
→ COC(C)O/C(=C\CO)OC(C)=O: barrier 34.1 kcal/mol, reaction energy +2.0 kcal/mol
→ COC(C)OCCC(=O)OC(C)=O: barrier 46.8 kcal/mol, reaction energy -18.2 kcal/mol
→ COC(C)(CC=O)OC(=O)CCO: barrier 81.7 kcal/mol, reaction energy -11.6 kcal/mol
CC(=O)OC(=O)CC(C)C.CN
→ CNC(C)(O)OC(=O)CC(C)C: barrier 27.8 kcal/mol, reaction energy -10.8 kcal/mol
→ CNC(O)(CC(C)C)OC(C)=O: barrier 31.4 kcal/mol, reaction energy -10.2 kcal/mol
CC(=O)OC(=O)CS(C)(=O)=O.CN
→ CNC(C)=O.CS(=O)(=O)CC(=O)O: barrier 3.6 kcal/mol, reaction energy -16.4 kcal/mol
CC(=O)OC(C)=O.CN
→ CNC(C)(O)OC(C)=O: barrier 28.3 kcal/mol, reaction energy -11.2 kcal/mol